Calculated reaction path (gas phase, no zero-point energy; ±0.5 kcal/mol)

F[C@H]1C[C@H]2O[C@@H]12 → FC1[CH-][O+]=CC1 (ring opening)

Reactant (Å):
F -0.0 0.5 2.1
C 0.3 -0.2 0.9
C -0.9 -0.6 0.0
C -0.1 0.1 -1.1
O -0.1 1.5 -0.7
C 0.9 0.6 -0.2
H 0.9 -1.0 1.2
H -1.0 -1.7 -0.1
H -1.8 -0.1 0.3
H -0.1 -0.1 -2.2
H 2.0 0.9 -0.4

Transition state (Å), 44.0 kcal/mol above it:
F 0.1 0.3 2.1
C 0.4 -0.2 0.8
C -0.9 -0.5 0.0
C -0.5 0.1 -1.3
O 0.2 1.3 -1.0
C 1.0 0.8 -0.0
H 1.0 -1.1 0.9
H -1.1 -1.6 -0.1
H -1.7 0.0 0.5
H -0.1 -0.5 -2.1
H 1.9 1.4 0.2

Product (Å), at 16.2 kcal/mol:
F -0.3 0.8 1.8
C 0.3 -0.1 0.9
C -0.7 -0.7 -0.0
C -0.6 0.2 -1.2
O 0.5 0.9 -1.1
C 1.2 0.6 -0.0
H 0.8 -0.8 1.6
H -0.3 -1.7 -0.4
H -1.7 -0.8 0.4
H -1.1 0.2 -2.1
H 2.0 1.3 0.2

Changing bonds at start, saddle and product (Å; atoms numbered as listed): C4-C6 1.48, 2.14, 2.23


C[C@@H]1[C@H](O)[C@@H]1[SiH3] → CC1C=C1.O[SiH3]

Reactant (Å):
C -0.3 -0.9 1.5
C -1.0 -0.1 0.5
C -0.9 -0.3 -1.0
O 0.1 -1.3 -1.4
C -0.3 0.9 -0.4
Si 1.6 1.2 -0.4
H 0.0 -0.3 2.4
H 0.6 -1.4 1.1
H -0.9 -1.7 1.8
H -2.0 0.3 0.8
H -1.7 -0.2 -1.6
H -0.3 -2.1 -1.3
H -0.8 1.8 -0.6
H 1.9 2.4 0.4
H 2.1 1.4 -1.8
H 2.3 0.1 0.2

Transition state (Å), 52.2 kcal/mol above it:
C -0.6 -0.5 1.8
C -1.2 0.2 0.6
C -1.0 -0.1 -0.8
O 0.5 -1.0 -1.0
C -0.5 1.1 -0.4
Si 1.6 0.3 -0.8
H -0.5 0.1 2.6
H 0.4 -0.8 1.5
H -1.2 -1.4 2.0
H -2.3 0.5 0.8
H -1.6 -0.5 -1.6
H 0.8 -1.9 -1.4
H -0.6 2.1 -0.7
H 2.0 0.8 0.5
H 1.7 1.4 -1.8
H 2.8 -0.5 -1.2

Product (Å), at 15.3 kcal/mol:
C -1.1 -0.2 1.9
C -1.7 0.6 0.8
C -1.3 0.4 -0.6
O 1.2 -1.6 -1.4
C -0.9 1.5 -0.1
Si 2.2 -0.3 -1.4
H -1.1 0.4 2.9
H -0.1 -0.4 1.7
H -1.6 -1.1 2.1
H -2.7 0.9 1.0
H -1.3 -0.3 -1.4
H 1.5 -2.4 -1.0
H -0.3 2.4 -0.2
H 2.4 0.2 0.0
H 1.5 0.7 -2.2
H 3.5 -0.6 -1.9

Bond lengths, start to saddle to product (Å; atoms in order): C3-O4 1.40, 1.81, 3.28; C5-Si6 1.86, 2.22, 3.77; O4-Si6 3.06, 1.75, 1.64


F[C@@H]1[C@@H]2BCSN21 → FC1C2C[S+]3[BH-]2N13

Reactant (Å):
F -0.8 1.5 -0.9
C 0.5 1.3 -0.8
C 1.0 -0.1 -0.5
B -0.1 -1.1 -0.2
C -0.9 -0.6 1.1
S -0.0 0.7 1.8
N 1.1 1.0 0.5
H 1.1 2.0 -1.4
H 2.0 -0.4 -1.0
H -0.3 -2.1 -0.8
H -1.0 -1.4 1.8
H -1.9 -0.4 0.8

Transition state (Å), 50.9 kcal/mol above it:
F 1.0 2.3 0.6
C 0.4 1.4 -0.2
C -1.0 0.9 -0.1
B -0.4 -0.5 -0.6
C 0.1 -1.5 0.7
S 1.7 -0.7 0.8
N 1.1 0.2 -0.6
H 0.2 1.9 -1.2
H -1.8 1.5 -0.1
H -0.9 -1.1 -1.5
H -0.5 -1.4 1.6
H 0.2 -2.5 0.4

Product (Å), at -15.3 kcal/mol:
F 0.7 2.0 0.7
C 0.2 1.2 -0.4
C -0.8 0.1 -0.1
B 0.1 -0.7 -1.2
C -0.2 -0.6 1.2
S 1.4 -1.0 0.4
N 1.3 0.3 -0.9
H -0.0 1.9 -1.2
H -1.8 0.4 -0.0
H 0.0 -1.4 -2.1
H -0.1 -0.0 2.1
H -0.7 -1.6 1.4

Bond lengths, start to saddle to product (Å; atoms in order): C3-N7 1.52, 2.20, 2.21; B4-C5 1.57, 1.69, 2.35; C3-C5 2.58, 2.67, 1.52; B4-S6 2.70, 2.54, 2.02; B4-N7 2.53, 1.69, 1.53